Retro-[4+2] cycloaddition, calculated reaction energy and barrier (gas phase, no zero-point energy; products apart; closed-shell steps only; from a machine-learned potential)

reaction energy, barrier in kJ/mol
OC1=CONCO1 → C=N.O=CC(=O)O: -155 ± 2, 79 ± 2
COC1OCC=C=C1C → C=CC#CC.COC=O: -83 ± 2, 112 ± 2
CC1=C2CCCC1SC2 → C=C.C=C1CSC=C1C: -29 ± 3, 130 ± 3
CC1=C(Cl)COC(O)O1 → C=C(Cl)C(C)=O.O=CO: 3 ± 3, 135 ± 3
CC1=C=C(C=S)OC(C)C1 → C=C(C)C#CC=S.CC=O: 25 ± 3, 169 ± 3
CC1=C=C(C=S)OC(C)C1 → C=CC.CC#CC(=O)C=S: 45 ± 3, 172 ± 3
C=NC1NC(C)=C(C)SS1 → C=NC=S.CC(=N)C(C)=S: 132 ± 3, 182 ± 3
C=C(C)C1=CCNCN1 → C=CC(=N)C(=C)C.C=N: 133 ± 3, 200 ± 3
OC#CC1=NCCCO1 → C=C.C=NC(=O)C#CO: 133 ± 3, 214 ± 3
C[C@@H]1N=NCC[C@]1(F)C(=O)O → C=C(F)C(=O)O.C=N/N=C/C: 131 ± 3, 249 ± 3
CC1=CNCSC1=S → C=S.CC(=C=S)C=N: 215 ± 2, 259 ± 2
C=C(N)SC1=NC(C)CCC1 → C=C.C=C(N)SC(=C)/N=C/C: 200 ± 3, 288 ± 3